Calculated reaction path (gas phase, no zero-point energy; ±0.4 kcal/mol)

CBC(C)(P)/C=N/SC → CS/N=C/C(C)B(C)P

22
reactant, positions in Å
C -0.72 1.45 2.08
B 0.08 1.91 0.83
C 0.28 1.04 -0.46
C 0.29 1.82 -1.78
P 2.00 0.40 0.04
C -0.66 -0.12 -0.54
N -0.32 -1.29 -0.16
S -1.50 -2.51 -0.20
C -0.45 -3.87 0.30
H -0.92 0.38 2.13
H -0.27 1.78 3.02
H -1.70 1.96 2.02
H 0.63 2.98 0.83
H -0.72 2.14 -2.04
H 0.91 2.71 -1.69
H 0.67 1.21 -2.60
H 2.70 1.45 -0.60
H 2.13 -0.50 -1.03
H -1.66 0.11 -0.92
H -0.03 -3.68 1.28
H -1.09 -4.75 0.34
H 0.34 -4.03 -0.42

22
transition state, 32.5 kcal/mol above the reactant
C 0.53 0.54 1.95
B 0.91 1.17 0.54
C 0.08 0.96 -0.71
C 0.35 1.64 -2.01
P 2.90 1.27 0.26
C -1.13 0.15 -0.76
N -1.17 -0.93 -0.05
S -2.47 -1.94 -0.21
C -1.89 -3.27 0.84
H 0.84 -0.50 2.04
H 1.01 1.09 2.76
H -0.55 0.56 2.14
H 0.64 2.39 0.42
H -0.56 2.10 -2.41
H 1.13 2.39 -1.93
H 0.67 0.89 -2.74
H 3.01 2.16 -0.83
H 3.03 0.12 -0.56
H -1.93 0.43 -1.45
H -1.68 -2.89 1.83
H -2.70 -4.00 0.89
H -1.01 -3.73 0.41

22
product, -11.2 kcal/mol relative to the reactant
C 0.44 0.62 2.21
B 0.84 0.89 0.72
C -0.20 1.54 -0.29
C 0.34 2.11 -1.61
P 2.66 0.68 0.21
C -1.24 0.50 -0.59
N -1.01 -0.72 -0.30
S -2.19 -1.88 -0.69
C -1.31 -3.33 -0.13
H 0.41 -0.46 2.37
H 1.19 1.01 2.91
H -0.53 1.02 2.48
H -0.72 2.35 0.25
H -0.46 2.52 -2.22
H 1.06 2.90 -1.42
H 0.83 1.33 -2.19
H 2.52 0.07 -1.05
H 2.98 -0.48 0.95
H -2.16 0.81 -1.09
H -1.13 -3.27 0.94
H -1.95 -4.18 -0.34
H -0.37 -3.44 -0.67

Bond lengths, start to saddle to product (Å; atoms in order): B2–H13 1.20, 1.26, 2.18; C3–P5 1.90, 3.00, 3.04; B2–P5 2.56, 2.00, 1.90; C3–H13 2.35, 1.91, 1.10


CCC(=O)O[O-] → C/C=C(/[O-])OO ([1,4] hydrogen shift)

11
reactant, positions in Å
C -0.16 -0.22 0.59
C 1.18 0.42 0.35
O 2.24 -0.18 0.56
O 1.20 1.64 -0.11
O -0.13 2.23 -0.33
C -0.77 -0.69 -0.73
H 0.01 -1.07 1.26
H -0.82 0.52 1.04
H -0.12 -1.42 -1.22
H -0.89 0.18 -1.38
H -1.75 -1.16 -0.57

11
transition state, 23.0 kcal/mol above the reactant
C 0.45 -0.22 0.47
C -0.43 0.85 0.92
O -1.02 1.02 1.98
O -0.51 1.89 0.02
O 0.52 1.72 -1.00
C -0.17 -1.13 -0.58
H 0.81 -0.77 1.33
H 0.98 0.81 -0.44
H -1.01 -1.73 -0.20
H 0.57 -1.83 -0.97
H -0.54 -0.54 -1.42

11
product, 18.6 kcal/mol relative to the reactant
C 0.16 -0.40 0.67
C -0.35 0.85 1.02
O -0.65 1.33 2.11
O -0.53 1.79 -0.06
O 0.55 1.64 -1.06
C -0.17 -1.12 -0.62
H 0.37 -1.02 1.53
H 1.06 0.95 -0.58
H -0.85 -1.96 -0.44
H 0.71 -1.53 -1.14
H -0.66 -0.45 -1.32

Changing bonds at start, saddle and product (Å; atoms numbered as listed): C1–H8 1.09, 1.47, 2.05; O5–H8 2.30, 1.16, 0.98